Calculated reaction path (gas phase, electronic energies; machine-learned potential, ±0.9 kcal/mol)

[O-]NCc1ccc(C(F)(F)F)cc1 → FC(F)(F)[C-]1C=CC2(C=C1)CNO2 (ring closure (ring of 4))

Start (Å)
C 1.98 -0.23 1.55
N 3.17 -0.28 0.73
O 3.22 -1.55 0.12
C 0.74 -0.06 0.71
C 0.82 -0.18 -0.68
C -0.32 -0.01 -1.45
C -1.55 0.28 -0.85
C -2.75 0.46 -1.72
F -3.88 0.63 -1.01
F -2.65 1.54 -2.53
F -2.96 -0.59 -2.53
C -1.63 0.41 0.53
C -0.49 0.24 1.30
H 1.87 -1.16 2.14
H 2.04 0.62 2.25
H 3.96 -0.22 1.37
H 1.78 -0.47 -1.09
H -0.27 -0.12 -2.53
H -2.58 0.64 0.99
H -0.55 0.33 2.38

Saddle point (Å), 13.6 kcal/mol above the start
C 2.15 0.33 1.48
N 3.03 -0.76 1.05
O 1.92 -1.58 0.56
C 0.97 -0.05 0.60
C 0.93 0.47 -0.74
C -0.24 0.52 -1.47
C -1.47 0.16 -0.90
C -2.70 0.16 -1.70
F -3.82 0.30 -0.96
F -2.73 1.15 -2.62
F -2.91 -0.97 -2.42
C -1.48 -0.21 0.45
C -0.32 -0.26 1.19
H 1.86 0.28 2.53
H 2.55 1.32 1.27
H 3.36 -1.26 1.87
H 1.86 0.77 -1.20
H -0.21 0.86 -2.49
H -2.43 -0.44 0.93
H -0.36 -0.53 2.24

Product (Å), 11.3 kcal/mol from the start
C 2.27 0.41 1.34
N 2.86 -0.93 1.45
O 2.10 -1.39 0.29
C 1.12 -0.04 0.44
C 0.91 0.62 -0.83
C -0.31 0.65 -1.46
C -1.47 0.12 -0.85
C -2.76 0.11 -1.54
F -3.81 0.24 -0.70
F -2.88 1.10 -2.46
F -3.02 -1.03 -2.24
C -1.34 -0.39 0.46
C -0.12 -0.41 1.10
H 1.99 0.87 2.29
H 2.95 1.07 0.80
H 2.39 -1.39 2.23
H 1.77 1.06 -1.32
H -0.40 1.11 -2.43
H -2.22 -0.73 0.98
H -0.07 -0.77 2.12

Bond lengths, start to saddle to product (Å; atoms in order): O3–C4 2.96, 1.80, 1.67